Loss of methanol, calculated (gas phase, electronic energies; products apart; closed-shell steps only; machine-learned potential)

(reaction energy; kJ/mol)
CO/C=N\C(C)C(=O)F → CO.[C-]#[N+]C(C)C(=O)F: 113 ± 3
CCOCC(C)OC → C/C=C\OCC.CO: 60 ± 1
CO[C@@H](C)[C@H](C)OC(C)C → C=CC(C)OC(C)C.CO: 76 ± 2
COC=C=C(F)NN → C#C/C(F)=N/N.CO: 28 ± 2
CON(CS)/C(O)=C(/C)N → CC(=N)/C(O)=N\CS.CO: -111 ± 3
CC#CC(C)(CC)OC → C=C(C#CC)CC.CO: 64 ± 2
CO[C@@H](C)[C@H](C)OC(C)C → C/C=C(\C)OC(C)C.CO: 56 ± 2
OCC(O)/N=C(/F)CCl → CO.O=C/N=C(/F)CCl: 69 ± 3
COC(=O)C(N)C(C)=O → CC(=O)C(N)=C=O.CO: 154 ± 3
CC[C@@](C)(OC)[C@H](C)N → C/C=C(\C)C(C)N.CO: 66 ± 3
CC#CC(C)(CC)OC → CC#C/C(C)=C/C.CO: 60 ± 2
CN=C=C=C=C(C)OC → C=C=C=C=C=NC.CO: 121 ± 3